Easiest reactions found, calculated (electronic energies, gas phase; products apart; ±3 kJ/mol)

From CC(C)N(C)C(C)(O)C=O
* CC(=O)C=O.CNC(C)C, Ea = 193 kJ/mol, ΔE = 56 kJ/mol
* CC(C)N(C)[C@]1(C)O[C@H]1O, Ea = 237 kJ/mol, ΔE = 70 kJ/mol
* CC(=O)N(C)C(C)C.[C-]#[O+].[H][H], Ea = 273 kJ/mol, ΔE = 34 kJ/mol
* C=C(O)C=O.CNC(C)C, Ea = 303 kJ/mol, ΔE = 65 kJ/mol
* C[C@H]1C[C@H](O)[C@](C)(O)N1C, Ea = 321 kJ/mol, ΔE = -55 kJ/mol